Computed reactions and their energies (gas phase, no zero-point energy; reactants and products apart; machine-learned potential, ±3 kJ/mol)

CO.O=S(=O)(Cl)CC1CO1
  COS(=O)(O)(Cl)CC1CO1   energy change 124 kJ/mol  (addition)
  COS(=O)(=O)CC1CO1.Cl   energy change -42 kJ/mol